Retro-[2+2] cycloaddition, calculated barrier and reaction energy (gas phase, no zero-point energy; products apart; closed-shell steps only; from a machine-learned potential)

barrier, reaction energy in kJ/mol
O=C(Br)C1=NC(=S)C1 | C=C=S.N#CC(=O)Br | 206 ± 9 | +55 ± 2
C=C1OCC1(C)C | C=C(C)C.C=C=O | 246 ± 1 | +28 ± 1
C[C@@H]1C[C@](F)(Cl)[C@@]1(C)O | C/C=C(\C)O.C=C(F)Cl | 322 ± 9 | +118 ± 3
CN1CO/C1=N/C=S | C=NC.O=C=NC=S | 138 ± 2 | -8 ± 2
CN1C=NC1(C)CO | C#N.C/N=C(\C)CO | 293 ± 9 | -4 ± 2
ClC1ONS1 | N=S.O=CCl | 110 ± 8 | -93 ± 8